Calculated relative energies of isomers, kcal/mol (gas phase, no zero-point energy; best shapes found; machine-learned potential, ±0.5 kcal/mol)

CC(=O)NCCF < CC1(F)NCCO1 < C/C(O)=N\CCF < CC(=N)OCCF < C=C(O)NCCF
0.0, 7.4, 13.3, 17.2, 25.1

CC#CCN(C(C)=O)C(=O)CC < CC#CCNC(=O)CCC(C)=O < C/C=C1\CN1C(=O)CCC(C)=O
0.0, 0.4, 15.2

[N-]=[N+]=NCC(=O)NCC=O < N=N/N=C/C(=O)NCC=O < C=C(NCC=O)ON=[N+]=[N-]
0.0, 12.2, 68.9

C/N=C(\F)C(=O)F < C=N/C(F)=C(/O)F < CN1C(=O)C1(F)F
0.0, 25.1, 29.1